Computed reactions, easiest found (gas phase, no zero-point energy; products apart; closed-shell steps only; machine-learned potential)

From C/N=C\OC(C)Br
  C/N=C\Br.CC=O   ΔE 52 ± 2 kJ/mol; activation energy 172 ± 2 kJ/mol
From CC[SiH2][C@H](Br)[C@@H](SC)N(C)C
  CC[SiH2]CC(Br)(SC)N(C)C   ΔE -6 ± 3 kJ/mol; activation energy 175 ± 3 kJ/mol
  CC[SiH2]/C(Br)=C/SC.CNC   ΔE 68 ± 3 kJ/mol; activation energy 237 ± 3 kJ/mol
  C[CH-][SiH2][N+](C)(C)C(CBr)SC   ΔE 179 ± 3 kJ/mol; activation energy 432 ± 3 kJ/mol
From CC1=N[C@H](N(C#N)[C@@H](C)F)C1
  C=C(C)/N=C/N(C#N)C(C)F   ΔE -28 ± 3 kJ/mol; activation energy 116 ± 3 kJ/mol
  C=CN(C#N)C(C)F.CC#N   ΔE 3 ± 3 kJ/mol; activation energy 226 ± 9 kJ/mol
  C=CF.CC1=NC(N=C=N)C1   ΔE 135 ± 3 kJ/mol; activation energy 268 ± 3 kJ/mol
  C=C=N[C@@H](C)N(C#N)[C@@H](C)F   ΔE 32 ± 3 kJ/mol; activation energy 398 ± 3 kJ/mol
From CC(=O)[O+]=C1CCCC1
  CC(=[OH+])OC1=CCCC1   ΔE 25 ± 2 kJ/mol; activation energy 99 ± 2 kJ/mol
From FC1(CBr)COC(=S)C1
  F.S=C1C=C(CBr)CO1   ΔE 34 ± 3 kJ/mol; activation energy 237 ± 3 kJ/mol
  FCC1(Br)COC(=S)C1   ΔE 10 ± 3 kJ/mol; activation energy 248 ± 3 kJ/mol
  FC1(CBr)C=C(S)OC1   ΔE 48 ± 3 kJ/mol; activation energy 259 ± 3 kJ/mol
  F.S=C1CC(CBr)=CO1   ΔE 52 ± 3 kJ/mol; activation energy 268 ± 3 kJ/mol
  OCC(F)(C=C=S)CBr   ΔE 108 ± 3 kJ/mol; activation energy 331 ± 3 kJ/mol
  C=C(S)OC/C(F)=C\Br   ΔE 162 ± 3 kJ/mol; activation energy 332 ± 3 kJ/mol
  O=CC(F)(CBr)CC=S   ΔE 77 ± 3 kJ/mol; activation energy 348 ± 3 kJ/mol
  OC[C@]1(F)CC(=S)[C@@H]1Br   ΔE 97 ± 3 kJ/mol; activation energy 390 ± 3 kJ/mol
From CC[C@]1([C@@H](N)O)CCO1
  CCC1(C=O)CCO1.N   ΔE 59 ± 3 kJ/mol; activation energy 168 ± 3 kJ/mol
  CCC1(C=N)CCO1.O   ΔE 65 ± 3 kJ/mol; activation energy 226 ± 3 kJ/mol
  C=C(CC)C(N)O.C=O   ΔE 72 ± 3 kJ/mol; activation energy 228 ± 3 kJ/mol
  C=C.CCC(=O)C(N)O   ΔE 21 ± 3 kJ/mol; activation energy 259 ± 3 kJ/mol
  CC[C@@]1(O)OCC[C@H]1N   ΔE -77 ± 3 kJ/mol; activation energy 371 ± 3 kJ/mol